Isomers, calculated energies in kJ/mol (gas phase, no zero-point energy; best shapes found)

C[C@@H]1CO[C@@H](C)C1(C)C < C=C(C)C(C)(C)C(C)O < CC1(C)CC(O)C1(C)C
0, 34 ± 2, 44 ± 2

C[C+](C)C(C)C(F)F < C[CH+]CC(C)C(F)F < C[C+](C)[C@@H](F)[C@@H](C)F < C[C@@H]1[C@H](C)C[F+][C@@H]1F
0, 27 ± 2, 33 ± 2, 57 ± 2

CC=C=C1OCC=NB1O < CC=C=C1OC=C(N)B1O < CC=C=C1OCC(=N)B1O < CC=C=C1OC[C]NB1O
0, 28 ± 3, 65 ± 3, 111 ± 3

OC(Cl)CS < OC(S)CCl < OCC(S)Cl < OC[CH-][SH+]Cl
0, 19 ± 1, 26 ± 1, 163 ± 2